Calculated reactions (gas phase, no zero-point energy; relative to separate molecules)

Reactant: C#CCCOC(=O)OCCN
Product: C#CC=C.NCCOC(=O)O
Barrier: 50 ± 1 kcal/mol

Reactant: C#CCCOC(=O)OCCN
Product: C#CCCOC(=O)O.C=CN
Barrier: 54 ± 1 kcal/mol

Reactant: C#CCCOC(=O)OCCN
Product: NCCO/C=C1/CCOC1=O
Barrier: 77 ± 1 kcal/mol

Reactant: C#CCCOC(=O)OCCN
Product: C#CCCO.O=C1NCCO1
Barrier: 80 ± 1 kcal/mol

Reactant: C#CCCOC(=O)OCCN
Product: C#CCCOC(=O)OC.C=N
Barrier: 85 ± 2 kcal/mol

Reactant: C#CCCOC(=O)OCCN
Product: NCCOC1OC=C=CCO1
Barrier: 86 ± 1 kcal/mol

Reactant: CC/C(F)=C(/C)NO
Product: CCC(O)(F)C(C)=N
Barrier: 39 ± 1 kcal/mol

Reactant: CC/C(F)=C(/C)NO
Product: C/C=C(\F)C(C)=N.O
Barrier: 42 ± 1 kcal/mol

Reactant: CC/C(F)=C(/C)NO
Product: C/C=C(/F)C(C)=N.O
Barrier: 42 ± 2 kcal/mol

Reactant: CC/C(F)=C(/C)NO
Product: CCC(F)/C(C)=N/O
Barrier: 53 ± 1 kcal/mol

Reactant: CC/C(F)=C(/C)NO
Product: C.C=C(F)/C(C)=N/O
Barrier: 68 ± 1 kcal/mol

Reactant: CC/C(F)=C(/C)NO
Product: CC=C=C(C)NO.F
Barrier: 75 ± 1 kcal/mol

Reactant: CC/C(F)=C(/C)NO
Product: C.C=C(F)/C(C)=N\O
Barrier: 82 ± 1 kcal/mol

Reactant: C[Si](C)(C)COC(=O)OC[N+](=O)[O-]
Product: C=O.C[Si](C)(C)COC(=O)ON=O
Barrier: 53 ± 1 kcal/mol

Reactant: C[Si](C)(C)COC(=O)OC[N+](=O)[O-]
Product: C[Si](C)(C)COC(=O)OCON=O
Barrier: 60 ± 1 kcal/mol

Reactant: C[Si](C)(C)COC(=O)OC[N+](=O)[O-]
Product: C[Si](C)(C)COC(=O)O/C=[N+](\[O-])O
Barrier: 67 ± 1 kcal/mol

Reactant: CC(F)C(O)=S.C[C@]1(F)C[C@@H]1F
Product: C=C(F)CCF.CC(F)C(=O)S
Barrier: 47 ± 1 kcal/mol